Isomers, calculated energies in kcal/mol (gas phase, electronic energies; best shapes found; machine-learned potential, ±0.6 kcal/mol)

O=C/N=C/CNC=S < S=COC1N=CCN1 < S=CO/C=N\C1CN1
0.0, 6.2, 37.4

---

C=C(/C=C\B(O)O)B(O)O < OB(O)C1=CC(B(O)O)C1 < OB1O[C@]2(B(O)O)C[C@H]1C2
0.0, 10.8, 12.2